Easiest reactions found, calculated (electronic energies, gas phase; products apart; ±0.7 kcal/mol)

**N=CC(P)C1=CCCNO1**

| product | barrier (kcal/mol) | reaction energy (kcal/mol) | kind |
|---|---|---|---|
| C=CC(=O)C(P)C=N.C=N | 28.2 | -6.3 | retro-[4+2] cycloaddition |